Computed barriers for different R in [R]c1ccccn1 with chloride (electronic energies, gas phase; relative to the pair in contact; closed-shell steps only; lowest routes found; machine-learned potential, ±0.03 eV)

R = trifluoromethyl: FC(F)(F)c1ccccn1.[Cl-] → Cl.N#C/C=C\C=[C-]\C(F)(F)F

barrier, eV
Brc1ccccn1.[Cl-] → Cl.N#C/C=C\C=[C-]\Br: 4.15
CC(=O)c1ccccn1.[Cl-] → CC([O-])=C=C/C=C\C#N.Cl: 4.18
[Cl-].c1ccc(-c2ccncc2)nc1 → Cl.N#C/C=C\C=C=C1C=C[N-]C=C1: 4.21
FC(F)(F)c1ccccn1.[Cl-] → Cl.N#C/C=C\C=[C-]\C(F)(F)F: 4.27
CP(C)c1ccccn1.[Cl-] → CP(C)/[C-]=C/C=C\C#N.Cl: 4.42